Reactions found by calculation (gas phase, electronic energies; products apart; machine-learned potential, ±4 kJ/mol)

CC#C/C=C/[CH2:4][O:3][CH:2](C=[CH2:1])CF>>CC#C/C=C/[CH:4]=[O:3].FC/[CH:2]=C/[CH3:1]
broken C2–O3, C4–H5; formed C1–H5
barrier 182 kJ/mol   reaction energy -4 kJ/mol

C=CC(CF)O[CH2:1]/C=C/C#[C:2]C>>C=CC(CF)O/[CH:1]=C/C=C=[CH:2]C
broken C1–H3; formed C2–H3
barrier 341 kJ/mol   reaction energy -5 kJ/mol

C=CC(CF)[O:1][CH2:2]/[CH:3]=C/C#CC>>C=CC(CF)[OH:1].CC#CC=[C:3]=[CH2:2]
broken O1–C2, C3–H4; formed O1–H4
barrier 346 kJ/mol   reaction energy 114 kJ/mol

C=CC(CCl)OC/[CH:1]=C/C(C)=[CH2:2]>>C=C[C@@H](CCl)OC[C@H:1]1C=C(C)[CH2:2]1
formed C1–C2
barrier 198 kJ/mol   reaction energy 37 kJ/mol

C=C[CH:1](OC/C=C/C(=C)C)[CH2:2][Cl:3]>>C=C[C:1](OC/C=C/C(=C)C)=[CH2:2].[ClH:3]
broken C1–H4, C2–Cl3; formed Cl3–H4
barrier 253 kJ/mol   reaction energy 40 kJ/mol

F/C=C\[CH2:4][O:3][CH:2](C=[CH2:1])CCl>>ClC/[CH:2]=C\[CH3:1].F/C=C\[CH:4]=[O:3]
broken C2–O3, C4–H5; formed C1–H5
barrier 202 kJ/mol   reaction energy 13 kJ/mol

C=C[CH:1](CCl)[O:2][CH2:3]/C=[CH:4]\F>>C=C[C:1](CCl)=[O:2].F[CH2:4]C=[CH2:3]
broken C1–H5, O2–C3; formed C4–H5
barrier 219 kJ/mol   reaction energy 13 kJ/mol

C=C[CH:1](OC/C=C\F)[CH2:2][Cl:3]>>C=C[C:1](OC/C=C\F)=[CH2:2].[ClH:3]
broken C1–H4, C2–Cl3; formed Cl3–H4
barrier 262 kJ/mol   reaction energy 44 kJ/mol

C=[CH:1][CH:2](CCl)[O:3]C/C=C\F>>C=[C:1]=[CH:2]CCl.F/C=C\C[OH:3]
broken C1–H4, C2–O3; formed O3–H4
barrier 332 kJ/mol   reaction energy 118 kJ/mol